Calculated reaction path (gas phase, no zero-point energy; ±0.6 kcal/mol)

CO[C@@H]1CO[C@@]1(C)N → C=O.CO/C=C(\C)N (retro-[2+2] cycloaddition)

Reactant (Å):
C 1.06 2.38 -0.41
O 0.54 1.33 0.37
C 0.41 0.15 -0.36
C -0.78 -0.01 -1.31
O -1.07 -1.31 -0.75
C -0.19 -1.04 0.40
C -1.01 -0.66 1.61
N 0.72 -2.08 0.71
H 0.39 2.62 -1.24
H 2.04 2.12 -0.82
H 1.16 3.24 0.23
H 1.36 -0.12 -0.84
H -1.58 0.71 -1.11
H -0.59 -0.07 -2.38
H -1.70 0.14 1.37
H -0.36 -0.34 2.42
H -1.59 -1.53 1.93
H 1.15 -2.44 -0.13
H 0.25 -2.85 1.18

Transition state (Å), 40.5 kcal/mol above it:
C 0.98 2.31 -0.48
O 0.63 1.27 0.41
C 0.48 0.03 -0.26
C -0.64 -0.08 -1.36
O -0.98 -1.38 -1.44
C -0.00 -0.97 0.71
C -0.93 -0.55 1.78
N 0.42 -2.20 0.63
H 0.19 2.49 -1.21
H 1.90 2.07 -1.02
H 1.13 3.20 0.12
H 1.44 -0.29 -0.70
H -1.44 0.60 -0.98
H -0.27 0.38 -2.30
H -1.77 -0.05 1.29
H -0.44 0.18 2.41
H -1.29 -1.39 2.37
H 0.82 -2.46 -0.26
H -0.04 -2.91 1.16

Product (Å), at 13.9 kcal/mol:
C 1.33 2.32 -0.15
O 1.08 1.34 0.83
C 1.06 0.06 0.31
C -1.41 -0.23 -1.68
O -1.82 -1.37 -1.67
C 0.19 -0.86 0.73
C -0.95 -0.56 1.65
N 0.32 -2.21 0.39
H 0.50 2.39 -0.86
H 2.25 2.11 -0.70
H 1.43 3.27 0.37
H 1.87 -0.18 -0.37
H -1.79 0.53 -0.99
H -0.65 0.10 -2.40
H -1.88 -0.95 1.23
H -1.04 0.51 1.82
H -0.80 -1.05 2.61
H 1.06 -2.38 -0.29
H -0.54 -2.59 0.03

Bond lengths, start to saddle to product (Å; atoms in order): C3-C4 1.53, 1.57, 3.19; O5-C6 1.47, 2.39, 3.17